Computed activation energies (gas phase, no zero-point energy; from a machine-learned potential, ±0.4 kcal/mol)

From O=C1CC[NH2+]1
1. C=C=O.C=[NH2+]; Ea = 17.5 kcal/mol  (retro-[2+2] cycloaddition)
2. OC1=[NH+]CC1; Ea = 60.8 kcal/mol  ([1,3] hydrogen shift)
3. [H][H].[NH2+]=CC=C=O; Ea = 79.2 kcal/mol  (loss of hydrogen)
4. O=C1CC=[NH+]1.[H][H]; Ea = 81.7 kcal/mol  (loss of hydrogen)
5. OC1=CC[NH2+]1; Ea = 88.1 kcal/mol